Partners for COCBr: lowest computed barriers found (gas phase, no zero-point energy; relative to the pair in contact; products in contact; ±2 kJ/mol)

cyanomethanide: COCCC#N.[Br-], barrier 14 kJ/mol, ΔE -237 kJ/mol
chloride: COCCl.[Br-], barrier 31 kJ/mol, ΔE -25 kJ/mol
cyanide: COCC#N.[Br-], barrier 30 kJ/mol, ΔE -152 kJ/mol
borohydride: B.COC.[Br-], barrier 44 kJ/mol, ΔE -49 kJ/mol
acetate: COCOC(C)=O.[Br-], barrier 18 kJ/mol, ΔE -69 kJ/mol
acetaldehyde enolate: C=COCOC.[Br-], barrier 28 kJ/mol, ΔE -122 kJ/mol